Calculated reaction path (electronic energies, gas phase; from a machine-learned potential, ±0.6 kcal/mol)

NO[C@H](Cl)[C@H]1C[C@H]1N → NO/C=C\CC=[NH2+].[Cl-] (loss of chloride)

Start (Å)
N 1.4 -1.7 1.6
O 0.5 -1.1 0.7
C 1.1 0.1 0.2
Cl 1.3 1.4 1.5
C 0.2 0.7 -0.9
C -0.8 -0.2 -1.7
C -1.3 0.9 -0.7
N -2.0 0.5 0.4
H 1.6 -1.0 2.3
H 2.2 -1.9 1.1
H 2.1 -0.1 -0.2
H 0.7 1.4 -1.5
H -0.9 -1.2 -1.3
H -0.9 -0.1 -2.7
H -1.7 1.8 -1.2
H -1.8 1.2 1.2
H -1.7 -0.4 0.8

Saddle point (Å), 14.3 kcal/mol above the start
N 1.3 -1.6 1.7
O 0.6 -1.2 0.5
C 1.1 -0.1 -0.1
Cl 0.9 1.5 1.8
C 0.3 0.4 -1.2
C -0.9 -0.2 -1.7
C -1.3 0.8 -0.7
N -1.8 0.5 0.5
H 1.3 -0.7 2.2
H 2.3 -1.7 1.4
H 2.1 0.2 0.1
H 0.8 1.2 -1.7
H -1.1 -1.2 -1.4
H -1.1 -0.0 -2.7
H -1.4 1.8 -1.1
H -1.4 1.1 1.2
H -1.6 -0.5 0.8

Product (Å), 1.2 kcal/mol from the start
N 1.3 -1.0 1.7
O 0.8 -1.2 0.4
C 1.3 -0.4 -0.5
Cl -0.4 1.8 2.6
C 0.6 0.1 -1.6
C -0.9 -0.1 -1.7
C -1.3 0.7 -0.5
N -1.6 0.2 0.6
H 1.0 -0.1 2.0
H 2.3 -1.1 1.7
H 2.4 -0.2 -0.4
H 1.2 0.6 -2.3
H -1.2 -1.1 -1.5
H -1.2 0.3 -2.6
H -1.2 1.8 -0.5
H -1.4 0.9 1.5
H -1.6 -0.8 0.8

Bond lengths, start to saddle to product (Å; atoms in order): C3-Cl4 1.84, 2.51, 4.20; C5-C7 1.52, 1.72, 2.32